Computed reactions, easiest found (gas phase, electronic energies; products apart, ions in contact; closed-shell steps only)

C=C(CC([O-])SC)C1CCC1
1. C=C(CC(O)SC)[C-]1CCC1; reaction energy 23.2 ± 0.8 kcal/mol   barrier 23.9 ± 0.8 kcal/mol
2. C=C1C[C@@H](SC)OC[C@@H]1C[CH2-]; reaction energy 37.8 ± 0.8 kcal/mol   barrier 54.5 ± 0.8 kcal/mol
3. C=C1C[C@@H](SC)O[C@@H]1CC[CH2-]; reaction energy 44.3 ± 0.9 kcal/mol   barrier 58.8 ± 0.8 kcal/mol
4. C1=CCC1.C=[C-]CC(O)SC; reaction energy 61.5 ± 0.8 kcal/mol   barrier 77.0 ± 0.8 kcal/mol
5. C=C1C[C@@H](SC)OCC[C@@H]1[CH2-]; reaction energy 36.9 ± 0.8 kcal/mol   barrier 78.6 ± 2.1 kcal/mol

---

C=C(C)C#CC(N)C(=C)F
1. C=C(F)C(N)=C=C=C(C)C; reaction energy -2.3 ± 0.7 kcal/mol   barrier 62.6 ± 0.7 kcal/mol

---

C=NC1=C(C)OC(O)(O)N1
1. C=N/C(NC(=O)O)=C(\C)O; reaction energy -16.4 ± 0.7 kcal/mol   barrier 20.6 ± 0.7 kcal/mol
2. C=Nc1[nH]c(=O)oc1C.O; reaction energy -5.0 ± 0.7 kcal/mol   barrier 35.7 ± 0.7 kcal/mol

---

C=CC(=C)CC([O-])C#CC
1. C=C1[CH-]COC(C#CC)C1; reaction energy 8.1 ± 0.4 kcal/mol   barrier 14.4 ± 0.4 kcal/mol
2. [CH2-]/C=C1/COC(C#CC)C1; reaction energy 8.4 ± 0.4 kcal/mol   barrier 14.7 ± 0.4 kcal/mol
3. [CH-]=C(C=C)CC(O)C#CC; reaction energy 14.7 ± 0.4 kcal/mol   barrier 15.3 ± 0.4 kcal/mol
4. [CH2-]/C=C1\COC(C#CC)C1; reaction energy 8.6 ± 0.4 kcal/mol   barrier 16.8 ± 0.4 kcal/mol
5. C=[C-]C(=C)CC(O)C#CC; reaction energy 16.4 ± 0.4 kcal/mol   barrier 17.9 ± 0.4 kcal/mol
6. C=CC(=C)[CH-]C(O)C#CC; reaction energy 7.1 ± 0.4 kcal/mol   barrier 34.2 ± 0.4 kcal/mol
7. C=CC(=C)CC1[C-]=C(C)O1; reaction energy 22.5 ± 0.4 kcal/mol   barrier 44.0 ± 0.4 kcal/mol
8. C=CC(=C)CC(O)=C=[C-]C; reaction energy 14.6 ± 0.4 kcal/mol   barrier 52.9 ± 0.4 kcal/mol